Computed activation energies (gas phase, no zero-point energy; relative to separate molecules; closed-shell steps only)

Start: C#CC(N)(C=C)CC

| product | barrier (eV) |
|---|---|
| C=C.C=C=C(N)C=C | 2.44 ± 0.02 |
| C#C/C(N)=C\C.C=C | 2.52 ± 0.02 |
| C#C.C=CC(=N)CC | 2.91 ± 0.02 |
| C=CC12CCC[C-]1[NH2+]2 | 3.32 ± 0.03 |
| C#C[C@]1(CC)N[C@H]1C | 3.54 ± 0.02 |
| C=C1C=CC1(N)CC | 4.16 ± 0.09 |
| C#CC(=N)CC.C=C | 4.59 ± 0.02 |

Start: CCC(=N)/C(=N/C=N)SC

| product | barrier (eV) |
|---|---|
| C#N.CCC(=N)C(=N)SC | 2.62 ± 0.03 |
| CCC(=N)C(=S)/N=C\NC | 2.84 ± 0.03 |
| CC.CS/C(C#N)=N\C=N | 3.94 ± 0.09 |
| CCC#N.CS/C=N\C=N | 4.07 ± 0.03 |

Start: CC[C@]1(C)C=C(C)[C@H](C)O1

| product | barrier (eV) |
|---|---|
| C=C.CC1=C[C@@H](C)[C@H](C)O1 | 2.81 ± 0.02 |
| CC[C@]12C[C@H]1[C@H](C)[C@H](C)O2 | 3.74 ± 0.02 |

Start: C=C1CBCN/C1=C\C

| product | barrier (eV) |
|---|---|
| CC1CC2=C1NCBC2 | 1.85 ± 0.03 |
| C=C1C=[BH-]C[NH+]=C1CC | 2.61 ± 0.03 |
| C/C=C1\N2CBCC12C | 3.75 ± 0.03 |

Start: CC(=C=O)N=O.SCCC1=[S+][BH2-]1

| product | barrier (eV) |
|---|---|
| C/C(C=O)=[N+](\[O-])C12CC[SH+][BH-]1S2 | 0.21 ± 0.04 |
| CC(=C=O)N(O)[S+]1[BH2-]/C1=C\CS | 1.10 ± 0.04 |

Start: CC(S)N(C)NP

| product | barrier (eV) |
|---|---|
| CC([S-])[NH+](C)NP | 1.51 ± 0.02 |
| CC(S)[NH+](C)N[PH-] | 1.93 ± 0.02 |
| CC=S.CNNP | 3.66 ± 0.02 |